Calculated reactions, lowest barriers found (gas phase, electronic energies; products apart; from a machine-learned potential, ±0.6 kcal/mol)

Start: B[C@]1(OC)CC[C@H]1F
  C/[O+]=C1\[BH2-]C(F)CC1   barrier 4 kcal/mol   ΔE = -16 kcal/mol  ([1,2] shift of a group)
  [BH3-]C1(F)CC/C1=[O+]\C   barrier 25 kcal/mol   ΔE = 20 kcal/mol
  BC1(OC)C=CC1.F   barrier 63 kcal/mol   ΔE = 17 kcal/mol  (loss of hydrogen fluoride)